Calculated reactions (gas phase, electronic energies; products apart; closed-shell steps only; machine-learned potential)

CC[C@@H]1CC[C@H:1]1[CH2:2][F:3] → CCC1CC[C:1]1=[CH2:2].[FH:3] (loss of hydrogen fluoride): broken C1–H4, C2–F3; formed F3–H4; activation energy 271 ± 2 kJ/mol; reaction energy +57 ± 2 kJ/mol

C[CH2:1][C@@H:2]1CC[C@H:3]1CF → C/[CH:1]=[CH:2]/CC[CH2:3]CF (rearrangement): broken C1–H4, C2–C3; formed C3–H4; activation energy 285 ± 9 kJ/mol; reaction energy -13 ± 2 kJ/mol

CC[C@@H:1]1[CH2:2][CH2:3][C@H:4]1CF → CC[CH:1]=[CH2:2].FC[CH:4]=[CH2:3] (retro-[2+2] cycloaddition): broken C1–C4, C2–C3; activation energy 288 ± 9 kJ/mol; reaction energy +101 ± 2 kJ/mol

CC[C@@H:1]1CC[C@H:2]1[CH2:3][F:4] → CC[C@@H:1]1CC[C@@H:2]([F:4])[CH2:3]1 (rearrangement): broken C1–C2, C3–F4; formed C1–C3, C2–F4; activation energy 328 ± 2 kJ/mol; reaction energy -89 ± 2 kJ/mol